Lowest calculated barriers found (electronic energies, gas phase; relative to separate molecules; products apart, ions in contact; closed-shell steps only)

{"reactant": "C=CC#CC1C=C1", "reactions_ev": [{"product": "C#CCC#CC=C", "barrier": 2.23, "reaction_energy": -0.73, "error": 0.01}, {"product": "C1=C=CCC=CC=1", "barrier": 2.88, "reaction_energy": -0.65, "error": 0.01, "type": "[1,5] shift of a group"}, {"product": "CC=C=C=C1C=C1", "barrier": 3.16, "reaction_energy": 0.49, "error": 0.01, "type": "[1,5] hydrogen shift"}]}

* * *

{"reactant": "C=C=CSC(C)CN", "reactions_ev": [{"product": "C#CC.CC(=S)CN", "barrier": 1.93, "reaction_energy": 0.82, "error": 0.03}, {"product": "C=CC=S.C=CCN", "barrier": 1.98, "reaction_energy": 0.45, "error": 0.03}]}

* * *

{"reactant": "C/N=N/C(N=O)=C(/C)NC", "reactions_ev": [{"product": "C/N=C(C)/C(N=O)=N\\NC", "barrier": 0.32, "reaction_energy": 0.12, "error": 0.03, "type": "[1,5] hydrogen shift"}]}

* * *

{"reactant": "C=C(C)B(N)S.N=CC#CC=O", "reactions_ev": [{"product": "C=C(CC(O)C#CC=N)B(N)S", "barrier": 1.16, "reaction_energy": -0.79, "error": 0.04, "type": "addition"}, {"product": "CC1(B(N)S)CNC=C=C1C=O", "barrier": 1.25, "reaction_energy": -0.86, "error": 0.04, "type": "[4+2] cycloaddition"}, {"product": "C=C(COCC#CC=N)B(N)S", "barrier": 1.71, "reaction_energy": -0.25, "error": 0.04, "type": "addition"}, {"product": "C=C(C)C(=C=COB(N)S)C=N", "barrier": 1.77, "reaction_energy": -1.88, "error": 0.04}, {"product": "C=C(CC(=C=CO)C=N)B(N)S", "barrier": 2.83, "reaction_energy": -1.0, "error": 0.04, "type": "addition"}]}

* * *

{"reactant": "Cc1nc[nH]c1N.NNCC#CS", "reactions_ev": [{"product": "CC1N=CNC1=[NH2+].NNCC#C[S-]", "barrier": 0.42, "reaction_energy": 0.06, "error": 0.04, "type": "hydrogen transfer between molecules"}]}

* * *

{"reactant": "CC[C@@]1([C@@H](C)N)CS1", "reactions_ev": [{"product": "C/C=C(\\CS)C(C)N", "barrier": 2.52, "reaction_energy": 0.18, "error": 0.02}, {"product": "CC/C(CS)=C(\\C)N", "barrier": 2.54, "reaction_energy": -0.06, "error": 0.02}, {"product": "CCC(=S)CC(C)N", "barrier": 3.01, "reaction_energy": -0.03, "error": 0.09}, {"product": "C=CC1(CC)CS1.N", "barrier": 3.26, "reaction_energy": 0.72, "error": 0.02, "type": "loss of ammonia"}, {"product": "C.CCC1(C=N)CS1", "barrier": 3.65, "reaction_energy": 0.69, "error": 0.09, "type": "loss of methane"}, {"product": "CC=N.CCC1CS1", "barrier": 4.47, "reaction_energy": 0.85, "error": 0.02}]}

* * *

{"reactant": "CC(=O)C1C=COC1=[NH2+]", "reactions_ev": [{"product": "CC(=[OH+])C1C=COC1=N", "barrier": 1.85, "reaction_energy": 1.36, "error": 0.03, "type": "[1,5] hydrogen shift"}]}

* * *

{"reactant": "CN[C@@]1(F)O[C@@H]1C", "reactions_ev": [{"product": "C/N=C(\\F)C(C)O", "barrier": 1.34, "reaction_energy": -0.73, "error": 0.02}, {"product": "C/N=C1\\OC1C.F", "barrier": 1.74, "reaction_energy": 0.76, "error": 0.02, "type": "loss of hydrogen fluoride"}, {"product": "C/N=C1/OC1C.F", "barrier": 2.09, "reaction_energy": 0.81, "error": 0.02, "type": "loss of hydrogen fluoride"}, {"product": "CNC(=O)C(C)F", "barrier": 2.17, "reaction_energy": -1.53, "error": 0.02}, {"product": "C=CC(O)(F)NC", "barrier": 2.42, "reaction_energy": -0.57, "error": 0.02}]}

* * *

{"reactant": "CC/C(NC)=C(\\N)F", "reactions_ev": [{"product": "CC/C([C]N)=N\\C.F", "barrier": 1.75, "reaction_energy": 1.72, "error": 0.02, "type": "loss of hydrogen fluoride"}, {"product": "CCC(NC)C(=N)F", "barrier": 2.93, "reaction_energy": -0.41, "error": 0.03, "type": "[1,3] hydrogen shift"}, {"product": "C.C=C(NC)C(=N)F", "barrier": 3.06, "reaction_energy": 0.33, "error": 0.03, "type": "loss of methane"}, {"product": "CC/C(=N\\C)C(=N)F.[H][H]", "barrier": 4.12, "reaction_energy": 0.92, "error": 0.02, "type": "loss of hydrogen"}]}

* * *

{"reactant": "C#CCC(=O)CC(C)Br", "reactions_ev": [{"product": "Br.C#CCC(=O)CC=C", "barrier": 2.33, "reaction_energy": 1.04, "error": 0.03, "type": "loss of hydrogen bromide"}, {"product": "CC(Br)Cc1ccco1", "barrier": 2.59, "reaction_energy": -1.33, "error": 0.03}, {"product": "C#C/C=C(/O)CC(C)Br", "barrier": 2.8, "reaction_energy": 0.21, "error": 0.03, "type": "[1,3] hydrogen shift"}, {"product": "C[C@@H](Br)C[C@H]1C=C=CO1", "barrier": 2.83, "reaction_energy": 1.78, "error": 0.03}, {"product": "C[C@@H](Br)C[C@@H]1C=C=CO1", "barrier": 2.9, "reaction_energy": 1.88, "error": 0.03}, {"product": "C#CC/C(O)=C/C(C)Br", "barrier": 3.23, "reaction_energy": 0.39, "error": 0.03, "type": "[1,3] hydrogen shift"}, {"product": "C=C1CC(=O)CC1(C)Br", "barrier": 3.35, "reaction_energy": -1.39, "error": 0.09}]}

* * *

{"reactant": "C=N[C@@H](NS)[C@@H](S)/C(O)=C/C", "reactions_ev": [{"product": "CC(C/N=C/NS)/C(O)=C\\S", "barrier": 1.13, "reaction_energy": -0.36, "error": 0.03, "type": "[3,3] sigmatropic shift"}, {"product": "C=N[C@@H](NS)[C@@H]([S-])C(=[OH+])CC", "barrier": 1.59, "reaction_energy": 1.03, "error": 0.03, "type": "[1,4] hydrogen shift"}, {"product": "C/C=C1\\OCN[C@@H](NS)[C@H]1S", "barrier": 2.06, "reaction_energy": -0.43, "error": 0.03}, {"product": "C=N/C=N/S.CC/C(O)=C/S", "barrier": 2.19, "reaction_energy": 0.62, "error": 0.03}, {"product": "C/C=C(\\O)C(S)/C=N\\C.N=S", "barrier": 2.37, "reaction_energy": 1.62, "error": 0.09}]}

* * *

{"reactant": "C=CC1(N)N(CS)P1C", "reactions_ev": [{"product": "C=CC1(N)[NH+](C[S-])P1C", "barrier": 1.46, "reaction_energy": 0.88, "error": 0.03, "type": "[1,3] hydrogen shift"}, {"product": "C=NP(C)/C(N)=C/CS", "barrier": 1.62, "reaction_energy": -0.59, "error": 0.03}, {"product": "C/C=C(\\N)P(C)/N=C/S", "barrier": 1.8, "reaction_energy": -0.96, "error": 0.03}, {"product": "C=CC(N)(N=C)P(C)S", "barrier": 1.94, "reaction_energy": -0.64, "error": 0.09}, {"product": "C[C@@H]1SCN2P(C)[C@@]12N", "barrier": 2.51, "reaction_energy": -0.91, "error": 0.03}]}